Calculated reactions, lowest barriers found (gas phase, no zero-point energy; products apart; closed-shell steps only)

{"reactant": "C=NN(C)C(C)C(=O)CC", "reactions_kcal_mol": [{"product": "C/N=N/C.C=CC(=O)CC", "reaction_energy": 19, "barrier": 53, "error": 1}, {"product": "C#N.CCC(=O)C(C)NC", "reaction_energy": -10, "barrier": 58, "error": 1, "type": "loss of hydrogen cyanide"}, {"product": "C=[NH+]N(C)/C(C)=C(/[O-])CC", "reaction_energy": 47, "barrier": 59, "error": 1, "type": "[1,3] hydrogen shift"}, {"product": "C/N=N\\C.C=CC(=O)CC", "reaction_energy": 28, "barrier": 63, "error": 1}, {"product": "C=CC(=O)CC.C=NNC", "reaction_energy": 21, "barrier": 80, "error": 1}]}

{"reactant": "C=C1C[C@@H](C)[SiH2]O[C@@H]1C", "reactions_kcal_mol": [{"product": "C=CC(=C)CC(C)[SiH2]O", "reaction_energy": 8, "barrier": 63, "error": 1}]}

{"reactant": "CC[C@@H]1NN[C@@]1(C)N", "reactions_kcal_mol": [{"product": "CCC(N[NH-])C(C)=[NH2+]", "reaction_energy": 45, "barrier": 48, "error": 2, "type": "ring opening"}, {"product": "CCC(NN)C(C)=N", "reaction_energy": -7, "barrier": 57, "error": 1}, {"product": "CCC1NN=C1C.N", "reaction_energy": 10, "barrier": 62, "error": 1, "type": "loss of ammonia"}, {"product": "CCCNNC(C)=N", "reaction_energy": -13, "barrier": 88, "error": 1}]}